Lowest calculated barriers found (gas phase, electronic energies; products apart, ions in contact; closed-shell steps only; ±2 kJ/mol)

reactant: CN(SN)C(C)(N)NCN
product: C=NC(C)(N)N(C)SN.N
barrier: 224 kJ/mol
reaction energy: 56 kJ/mol

reactant: CN(SN)C(C)(N)NCN
product: CC(=N)N(C)SN.NCN
barrier: 238 kJ/mol
reaction energy: 17 kJ/mol

reactant: CN(SN)C(C)(N)NCN
product: C/C(=N\CN)N(C)SN.N
barrier: 244 kJ/mol
reaction energy: 13 kJ/mol

reactant: CN(SN)C(C)(N)NCN
product: C.CN(SN)C(=N)NCN
barrier: 313 kJ/mol
reaction energy: -2 kJ/mol

reactant: CN(SN)C(C)(N)NCN
product: C.CN(SN)/C(N)=N\CN
barrier: 344 kJ/mol
reaction energy: 15 kJ/mol

* * *

reactant: CON(C)CC(C)C
product: C/N=C/C(C)C.CO
barrier: 243 kJ/mol
reaction energy: -78 kJ/mol

reactant: CON(C)CC(C)C
product: C=NCC(C)C.CO
barrier: 247 kJ/mol
reaction energy: -64 kJ/mol

reactant: CON(C)CC(C)C
product: C/N=C\C(C)C.CO
barrier: 280 kJ/mol
reaction energy: -62 kJ/mol

reactant: CON(C)CC(C)C
product: C=O.CNCC(C)C
barrier: 285 kJ/mol
reaction energy: -67 kJ/mol

* * *

reactant: CC1=NOCPC1
product: C=C(C)N=O.C=P
barrier: 225 kJ/mol
reaction energy: 195 kJ/mol

reactant: CC1=NOCPC1
product: C=PC/C(C)=N\O
barrier: 239 kJ/mol
reaction energy: 14 kJ/mol

reactant: CC1=NOCPC1
product: C=PCC(C)N=O
barrier: 255 kJ/mol
reaction energy: 103 kJ/mol

reactant: CC1=NOCPC1
product: C=C1CPCON1
barrier: 277 kJ/mol
reaction energy: 45 kJ/mol

reactant: CC1=NOCPC1
product: CC12CP1CON2
barrier: 295 kJ/mol
reaction energy: 28 kJ/mol

reactant: CC1=NOCPC1
product: CC(=N)CPC=O
barrier: 301 kJ/mol
reaction energy: -110 kJ/mol

* * *

reactant: CC(C)(C)[NH2+]CC(=O)O
product: CC(C)C[NH2+]CC(=O)O
barrier: 258 kJ/mol
reaction energy: 22 kJ/mol

reactant: CC(C)(C)[NH2+]CC(=O)O
product: CC(C)(C)[NH2+]C=C(O)O
barrier: 300 kJ/mol
reaction energy: 86 kJ/mol

reactant: CC(C)(C)[NH2+]CC(=O)O
product: C.CC(C)=[NH+]CC(=O)O
barrier: 346 kJ/mol
reaction energy: 56 kJ/mol